Isomers, calculated energies in kcal/mol (electronic energies, gas phase; best shapes found; ±0.4 kcal/mol)

CC(O)C(C)(C)C=C=O < C=CC(C)(C)C(O)C=O < C[C@H]1O[C@@H](C=O)C1(C)C < C=C(C)C(C)O/C=C\O < C=C(C)C(C)O/C=C/O
0.0, 2.7, 8.7, 16.9, 21.0